Calculated barriers (electronic energies, gas phase; relative to separate molecules; closed-shell steps only)

{
 "reactant": "C#[N+][O-].C=CCCN=C=S",
 "reactions_ev": [
  {
   "product": "C=CCC/N=c1\\oncs1",
   "barrier": 0.66,
   "error": 0.03,
   "type": "[3+2] cycloaddition"
  },
  {
   "product": "C#N.S=C=NCCC1CO1",
   "barrier": 2.06,
   "error": 0.03
  },
  {
   "product": "C#N.C=CCCN=C=S=O",
   "barrier": 2.45,
   "error": 0.03,
   "type": "substitution at oxygen"
  },
  {
   "product": "[CH]N1OCC1CCN=C=S",
   "barrier": 2.57,
   "error": 0.03,
   "type": "[2+2] cycloaddition"
  },
  {
   "product": "N#CS.[C-]#[N+]OCCC=C",
   "barrier": 2.97,
   "error": 0.03
  }
 ]
}
{
 "reactant": "C#CC1(F)[BH2-]C1=C=[N+]=C(C)F",
 "reactions_ev": [
  {
   "product": "C#C[C@]1(F)[BH2-]C1=C=[N+]1C[C@H]1F",
   "barrier": 3.4,
   "error": 0.09
  }
 ]
}
{
 "reactant": "C=P.CCCN=C=S",
 "reactions_ev": [
  {
   "product": "CC/C=N\\C(=S)PC",
   "barrier": 1.17,
   "error": 0.02,
   "type": "addition"
  },
  {
   "product": "CC/C=N\\C(=S)CP",
   "barrier": 1.24,
   "error": 0.02,
   "type": "addition"
  },
  {
   "product": "CCCN1PCC1=S",
   "barrier": 1.45,
   "error": 0.03,
   "type": "[2+2] cycloaddition"
  },
  {
   "product": "C=PN(C=S)CCC",
   "barrier": 1.71,
   "error": 0.02,
   "type": "addition"
  },
  {
   "product": "C=PS/C=N/CCC",
   "barrier": 1.8,
   "error": 0.03,
   "type": "addition"
  },
  {
   "product": "CC(CP)CN=C=S",
   "barrier": 2.87,
   "error": 0.03,
   "type": "addition"
  }
 ]
}
{
 "reactant": "C[C@]1(O)NCC(=O)[C@@H]1O",
 "reactions_ev": [
  {
   "product": "CC(=O)C(O)C(=O)CN",
   "barrier": 1.7,
   "error": 0.03
  },
  {
   "product": "CC(=O)NC/C(O)=C\\O",
   "barrier": 1.92,
   "error": 0.03
  },
  {
   "product": "CC1=NCC(=O)C1O.O",
   "barrier": 2.29,
   "error": 0.03,
   "type": "loss of water"
  },
  {
   "product": "CC1=C(O)C(=O)CN1.O",
   "barrier": 2.3,
   "error": 0.03,
   "type": "loss of water"
  },
  {
   "product": "C=C1NCC(=O)C1O.O",
   "barrier": 2.41,
   "error": 0.03,
   "type": "loss of water"
  },
  {
   "product": "C=C(O)C(O)C(=O)CN",
   "barrier": 3.11,
   "error": 0.03
  },
  {
   "product": "C[C@@]1(O)[C@@H](O)[C@]2(O)CN12",
   "barrier": 3.46,
   "error": 0.03
  }
 ]
}